Calculated reactions, lowest barriers found (electronic energies, gas phase; reactants and products apart; closed-shell steps only; from a machine-learned potential)

Start: O=C(F)C1(F)NN1

| product | barrier (kcal/mol) | reaction energy (kcal/mol) | kind |
|---|---|---|---|
| N=[NH+]/C(F)=C(\[O-])F | 44.1 ± 0.5 | 2.9 ± 0.5 | ring opening |
| O[C@]1(F)N2N[C@]21F | 67.5 ± 0.5 | 40.4 ± 0.5 |  |
| F.O=C(F)C1=NN1 | 70.6 ± 0.5 | 29.9 ± 0.5 | loss of hydrogen fluoride |
| N=C(NF)C(=O)F | 70.8 ± 2.1 | 10.7 ± 0.5 |  |

* * *

Start: NCNC(=O)CC(=O)OO

| product | barrier (kcal/mol) | reaction energy (kcal/mol) | kind |
|---|---|---|---|
| NCNC1(O)CC(=O)OO1 | 35.7 ± 0.7 | 6.6 ± 0.7 |  |
| [NH3+]C/N=C(\[O-])CC(=O)OO | 45.0 ± 0.7 | 35.9 ± 0.7 | [1,3] hydrogen shift |
| C=C(O)OO.NCN=C=O | 56.4 ± 0.7 | 43.0 ± 0.7 |  |
| NCNC(=O)/C=C(\O)OO | 71.2 ± 0.7 | 12.3 ± 0.7 | [1,3] hydrogen shift |
| CC(=O)OO.NCN=C=O | 80.1 ± 0.7 | 14.0 ± 0.7 |  |

* * *

Start: O=CC1NN=C1Cl

| product | barrier (kcal/mol) | reaction energy (kcal/mol) | kind |
|---|---|---|---|
| N=N/C(Cl)=C\C=O | 29.3 ± 0.5 | -6.2 ± 0.5 | ring opening |
| O[C@H]1[C@H]2N=N[C@@]12Cl | 50.2 ± 0.5 | 31.8 ± 0.5 |  |
| [O-]CC1N=[N+]=C1Cl | 76.5 ± 2.1 | 73.1 ± 2.1 | [1,3] hydrogen shift |

* * *

Start: CP(C)(=O)CC(=O)NCS

| product | barrier (kcal/mol) | reaction energy (kcal/mol) | kind |
|---|---|---|---|
| CP1(C)(O)CC(=O)N1CS | 34.0 ± 0.7 | 28.8 ± 0.7 |  |
| CP(C)(=O)/C=C(\O)NCS | 52.1 ± 0.7 | 13.1 ± 0.7 | [1,3] hydrogen shift |
| C=P(C)(C)O.O=C=NCS | 59.9 ± 0.7 | 59.7 ± 0.7 |  |
| C=NC(=O)CP(C)(C)=O.S | 63.8 ± 0.7 | 32.0 ± 0.7 | loss of hydrogen sulfide |
| CP(C)CC(=O)NCSO | 86.0 ± 0.7 | 45.9 ± 0.7 |  |

* * *

Start: C=C(CSC)OOF

| product | barrier (kcal/mol) | reaction energy (kcal/mol) | kind |
|---|---|---|---|
| CSC/C(CF)=[O+]/[O-] | 24.3 ± 2.1 | -48.3 ± 0.6 | [1,4] shift of a group |
| C=C(/C=[S+]/C)O[O-].F | 34.0 ± 2.1 | -15.9 ± 2.1 | loss of hydrogen fluoride |
| C=C(C)OOF.C=S | 44.0 ± 0.6 | 23.9 ± 0.6 |  |

* * *

Start: CC(=O)NCc1ccc(C(F)(F)F)cc1

| product | barrier (kcal/mol) | reaction energy (kcal/mol) | kind |
|---|---|---|---|
| C=C1C=CC(C(F)(F)F)=CC1OC(C)=N | 70.1 ± 1.1 | 45.6 ± 1.1 | [3,3] sigmatropic shift |
| C.O=C=NCc1ccc(C(F)(F)F)cc1 | 86.3 ± 1.1 | 17.4 ± 1.1 | loss of methane |
| C=NC(C)=O.FC(F)(F)c1ccccc1 | 99.6 ± 1.1 | 34.0 ± 1.1 |  |

* * *

Start: CC(C)(Cl)/C(N)=C/C(S)N=O

| product | barrier (kcal/mol) | reaction energy (kcal/mol) | kind |
|---|---|---|---|
| CC(C)(Cl)C(=N)[C@H]1[C@H](S)N1O | 21.5 ± 0.8 | 7.1 ± 0.8 |  |
| CC(C)(Cl)/C(N)=C/C([S-])[NH+]=O | 26.0 ± 0.8 | 13.3 ± 0.8 | [1,3] hydrogen shift |
| CC(C)(Cl)C(=N)/C=C\N=O.S | 36.9 ± 0.8 | 20.7 ± 0.8 | loss of hydrogen sulfide |
| CC(C)(Cl)C(=N)/C=C/N=O.S | 37.0 ± 2.1 | 18.7 ± 0.8 | loss of hydrogen sulfide |
| CC(C)(Cl)C1=CC(S)N(O)N1 | 44.5 ± 0.8 | 2.0 ± 0.8 |  |
| C=C(C)/C(N)=C/C(S)N=O.Cl | 46.7 ± 0.8 | 18.9 ± 0.8 | loss of hydrogen chloride |
| CC(C)(Cl)/C(N)=C/C(S)=N\O | 61.9 ± 0.8 | -19.0 ± 0.8 | [1,3] hydrogen shift |

* * *

Start: C#C/N=C1/OC1F

| product | barrier (kcal/mol) | reaction energy (kcal/mol) | kind |
|---|---|---|---|
| O=C1N=C=CC1F | 26.0 ± 0.5 | -5.2 ± 0.5 | [1,5] shift of a group |
| O=CF.[C-]#[N+]C#C | 26.6 ± 0.5 | -9.7 ± 0.5 | retro-[2+1] cycloaddition |

* * *

Start: N#CC1=CC[C@]12OC[C@H]2Br

| product | barrier (kcal/mol) | reaction energy (kcal/mol) | kind |
|---|---|---|---|
| C=C/C(C#N)=C1/OCC1Br | 29.9 ± 0.7 | -10.7 ± 0.7 | ring opening |
| C=CBr.N#CC1=CCC1=O | 66.8 ± 0.7 | 4.7 ± 0.7 | retro-[2+2] cycloaddition |
| N#CC1=C(C(Br)CO)C=C1 | 69.4 ± 2.1 | 23.7 ± 0.7 |  |
| N#CC1=C(OCCBr)C=C1 | 74.6 ± 2.1 | 27.0 ± 0.7 |  |

* * *

Start: C=C(S)C(N)S.C[C@H](F)[C@@H](N)O

| product | barrier (kcal/mol) | reaction energy (kcal/mol) | kind |
|---|---|---|---|
| C[C@H](F)[C@H](O)NC[C@@H](S)[C@@H](N)S | 49.9 ± 0.8 | -18.0 ± 0.8 | addition |

* * *

Start: N=CCSC(O)CN

| product | barrier (kcal/mol) | reaction energy (kcal/mol) | kind |
|---|---|---|---|
| NC1CS1.NCC=O | 37.0 ± 0.6 | 17.4 ± 0.6 |  |
| NC[C@H]1O[C@@H](N)CS1 | 48.2 ± 0.6 | -7.7 ± 0.6 |  |
| C=CN.NCC(O)=S | 48.9 ± 0.6 | 9.9 ± 0.6 |  |
| N=CCS.NCC=O | 54.5 ± 0.6 | 17.3 ± 0.6 |  |
| N=CCS[C-](O)C[NH3+] | 67.3 ± 0.6 | 61.9 ± 0.6 | [1,3] hydrogen shift |
| N[C@H]1[C@H](N)CS[C@H]1O | 89.2 ± 0.6 | -15.6 ± 0.6 |  |
| CN.N=CCSC=O | 89.2 ± 0.6 | 12.5 ± 0.6 | loss of methylamine |

* * *

Start: C=C/N=C/NC.O[C@H]1C[C@]1(F)Br

| product | barrier (kcal/mol) | reaction energy (kcal/mol) | kind |
|---|---|---|---|
| CN/C=N/[C@H]1CC[C@](F)(Br)[C@H]1O | 52.0 ± 2.3 | -56.7 ± 0.8 |  |
| CN/C=N/CCO[C@H]1C[C@]1(F)Br | 57.1 ± 0.8 | -13.3 ± 0.8 | addition |
| C/C=N/[C@@H](NC)[C@@H]1[C@H](O)[C@@]1(F)Br | 60.9 ± 0.8 | -17.6 ± 0.8 | addition |